Computed barriers for different R in [R]CC(O)=[OH+] ([1,3] hydrogen shift) (electronic energies, gas phase; closed-shell steps only; lowest routes found; machine-learned potential, ±0.016 eV)

R = fluoromethyl: OC(=[OH+])CCF → O/C([OH2+])=C/CF

R,barrier relative to R = H / eV,reaction energy / eV
silyl,-0.09,1.88
H,0.00,1.97
dihydroxyboryl,0.05,1.70
isopropenyl,0.20,1.79
bromo,0.25,1.85
fluoromethyl,0.26,1.73
trifluoromethoxy,0.28,1.84
(R = H: 3.55 eV)